CC#CCBr with 13 partners: lowest computed barriers found (gas phase, electronic energies; reactants and products apart)

| partner | products | barrier (kJ/mol) | reaction energy (kJ/mol) |
|---|---|---|---|
| hydroxyborane | C/C=C(/BO)CBr | 56 ± 2 | -208 ± 2 |
| phosphaethene | CPC(C)=C=CBr | 60 ± 2 | -126 ± 2 |
| performic acid | CC1=C(CBr)O1.O=CO | 88 ± 3 | -73 ± 3 |
| 1,3-butadiene | CC1=C(CBr)CC=CC1 | 99 ± 3 | -248 ± 3 |
| vinyl alcohol | C/C(=C\CBr)CC=O | 109 ± 2 | -185 ± 2 |
| 1-methoxybutadiene | COC1C=CCC(C)=C1CBr | 112 ± 3 | -229 ± 3 |
| acetic acid | CC(=O)O/C(C)=C/CBr | 121 ± 3 | -110 ± 3 |
| boron trifluoride | C/C(F)=C(\CBr)B(F)F | 124 ± 3 | 4 ± 3 |
| hydrogen cyanide | C=C=C(C=N)CBr | 137 ± 2 | -44 ± 2 |
| phenol | C/C=C(\CBr)C1C=CC=CC1=O | 143 ± 4 | -76 ± 4 |
| ethanol | CCO/C(C)=C/CBr | 178 ± 2 | -127 ± 2 |
| water | C/C(O)=C\CBr | 209 ± 2 | -125 ± 2 |
| hydrogen sulfide | C/C(S)=C\CBr | 212 ± 2 | -140 ± 2 |